[R]CBr with formic acid (addition): computed barriers for 6 substituents R (gas phase, electronic energies; relative to separate molecules; closed-shell steps only; lowest routes found; ±2 kJ/mol)

R = mercapto: O=CO.SCBr → OC(O)C(S)Br

barrier, reaction energy (kJ/mol)
- dimethylphosphino  336  -9
- dihydroxyboryl  332  -6
- mercapto  309  -14
- methoxymethyl  331  -16
- methoxy  328  -12
- H  334  -7